Loss of acetaldehyde: 9 computed examples (electronic energies, gas phase; products apart; closed-shell steps only; from a machine-learned potential, ±0.6 kcal/mol)

barrier, reaction energy in kcal/mol
N#CC1CCON1 | CC=O.N#CC=N | 64.8 | -14.2
CNCOCC(C)O | CC=O.CNCOC | 102.3 | 17.9
C=CC(C#N)OC(C)C | CC/C=C/C#N.CC=O | 90.6 | 0.3
C=C[C@H]([C@H](C)O)N(C)C | C=CCN(C)C.CC=O | 91.5 | 15.6
CNCN1OC1C | CC=O.CNC=N | 40.7 | -42.8
CCC(=C=S)SC(C)=O | C/C=C1\SC1=S.CC=O | 66.3 | 34.3
CCON1CCC=C1F | CC=O.FC1=NCCC1 | 27.7 | -38.0
C=C[C@H]([C@H](C)O)N(C)C | C/C=C/N(C)C.CC=O | 47.5 | 9.6
COC(C)O[SiH2]O | CC=O.CO[SiH2]O | 82.8 | 13.2